Calculated reactions, lowest barriers found (gas phase, electronic energies; products apart; machine-learned potential, ±0.5 kcal/mol)

Start: C=CC(=C=O)CBr

| product | barrier (kcal/mol) | reaction energy (kcal/mol) |
|---|---|---|
| O=C1CC=C1CBr | 29.7 | 0.8 |
| C=CC(=C)C(=O)Br | 33.2 | -8.1 |
| C=C1C(=O)CC1Br | 56.0 | 1.0 |

Start: C=C/C=C(\O)[SiH2]C

| product | barrier (kcal/mol) | reaction energy (kcal/mol) |
|---|---|---|
| C/C=C\C(=O)[SiH2]C | 25.8 | -2.3 |
| C[SiH2]C1(O)C=CC1 | 56.4 | 15.7 |
| C/C=C/C(=O)[SiH2]C | 58.4 | -6.1 |
| C/C=C\C(O)=[SiH]\C | 63.0 | 24.4 |
| C=C/C=C\O[SiH2]C | 69.2 | -22.8 |
| C/C=C\C1(O)C[SiH2]1 | 72.9 | 27.9 |
| C=CC=C=[SiH]C.O | 80.6 | 41.4 |